Isomers, calculated energies in kcal/mol (gas phase, electronic energies; best shapes found; machine-learned potential)

| isomer | energy |
|---|---|
| O=C(CCl)C(=O)CCl | 0.0 |
| O=CC(Cl)C(=O)CCl | 2.4 ± 0.6 |
| ClCC1=COC(Cl)O1 | 10.0 ± 0.6 |
| O=C(CCl)[C@H]1O[C@H]1Cl | 20.8 ± 0.6 |
| O/C(=C/Cl)[C@H]1O[C@H]1Cl | 27.8 ± 0.6 |
| O/C(CCl)=C1/OC1Cl | 40.2 ± 0.6 |

---

| isomer | energy |
|---|---|
| CC[SiH](C)/[N+]([S-])=C(/N)F | 0.0 |
| CC[Si]1(C)[NH+]([S-])C1(N)F | 39.1 ± 2.1 |
| CC[Si@H](C)[C@](N)(F)N=S | 42.5 ± 2.1 |